Calculated reaction energies (electronic energies, gas phase; products apart, ions in contact; closed-shell steps only; from a machine-learned potential)

From CC1(O)N=C1C(=C=N)C(=N)N
* CC(=O)C(=N)C(=C=N)C(=N)N, ΔE = -29.9 ± 0.8 kcal/mol
* CC(=O)/N=C/C(=C=N)C(=N)N, ΔE = -31.3 ± 0.8 kcal/mol
* CC(=O)C#N.N=C=C=C(N)N, ΔE = 4.3 ± 0.8 kcal/mol

From CC[C@]1(Br)C[C@H]1OC
* C=C(CC)C(Br)OC, ΔE = -11.8 ± 0.6 kcal/mol
* CC/C(Br)=C(\C)OC, ΔE = -9.6 ± 0.6 kcal/mol
* Br.CCC1=CC1OC, ΔE = 37.8 ± 0.6 kcal/mol

From CCPCC(O)(O)S
* CCPCC(=O)O.S, ΔE = -5.1 ± 0.6 kcal/mol
* CCPCC(O)=S.O, ΔE = 3.4 ± 0.6 kcal/mol
* CCPCC(=O)S.O, ΔE = -0.9 ± 0.6 kcal/mol
* CCPC=C(O)O.S, ΔE = 14.8 ± 0.6 kcal/mol
* CCPC.OC(O)=S, ΔE = 2.2 ± 0.6 kcal/mol

From CO/C(=C(\C)N)C1CC1
* CC/C=C(\OC)C(C)=N, ΔE = -14.0 ± 0.6 kcal/mol
* C=CC/C(OC)=C(/C)N, ΔE = -4.6 ± 0.6 kcal/mol
* COC(C(C)=N)C1CC1, ΔE = -3.0 ± 0.6 kcal/mol
* [CH2-]/C([NH3+])=C(\OC)C1CC1, ΔE = 65.6 ± 0.6 kcal/mol
* CC(N)=C=C1CC1.CO, ΔE = 40.0 ± 0.6 kcal/mol

From N=CC(=S)C(N)=O
* N=CC(=S)C(=N)O, ΔE = 13.2 ± 0.5 kcal/mol
* N=C1OC(N)C1=S, ΔE = 22.2 ± 0.5 kcal/mol
* N=C=C([S-])C(=[NH2+])O, ΔE = 26.2 ± 0.5 kcal/mol
* N=C=O.NC=C=S, ΔE = 25.9 ± 0.5 kcal/mol
* C#N.NC(O)=C=S, ΔE = 46.4 ± 0.5 kcal/mol
* N=CC1(S)OC1=N, ΔE = 38.7 ± 0.5 kcal/mol
* [CH]NC(=S)C(N)=O, ΔE = 38.6 ± 0.5 kcal/mol
* N=C=C(S)C(N)=O, ΔE = 4.0 ± 0.5 kcal/mol
* N=C=O.N=CC=S, ΔE = 16.3 ± 0.5 kcal/mol

From PC1CN/C1=C1\CP1
* C=C1P[C@]12NC[C@@H]2P, ΔE = 8.4 ± 0.6 kcal/mol
* P[C@H]1CN[C@]12[C@H]1CP12, ΔE = -2.6 ± 0.6 kcal/mol
* C1P[C@H]1[C@]12NC[C@H]1P2, ΔE = -4.8 ± 0.6 kcal/mol

From CC(=S)N(CBr)C(C)N
* C/C(S)=N\CBr.CC=N, ΔE = 29.2 ± 0.6 kcal/mol
* C/C([S-])=N\CBr.CC=[NH2+], ΔE = 29.7 ± 0.6 kcal/mol
* C/C(S)=N\CBr.C=CN, ΔE = 32.2 ± 0.6 kcal/mol
* C=CN(CBr)C(C)=S.N, ΔE = 18.9 ± 0.6 kcal/mol

From C#CCN1C(N)=NNC1C
* C=C=C.Cc1nc(N)n[nH]1, ΔE = -19.6 ± 0.7 kcal/mol
* C#CC/N=C(\N)[N-]/[NH+]=C/C, ΔE = 14.4 ± 0.7 kcal/mol
* C#CCN1C(=N)NNC1C, ΔE = 0.4 ± 0.7 kcal/mol
* C#CC[NH+]1C(=N)[N-]NC1C, ΔE = 34.9 ± 0.7 kcal/mol
* C.C#CCn1cnnc1N, ΔE = -4.4 ± 0.7 kcal/mol

From C=C1CSC(=O)C1C
* C=C1COC(=S)C1C, ΔE = 16.8 ± 0.6 kcal/mol
* C=C1CSC(O)=C1C, ΔE = 13.1 ± 0.6 kcal/mol
* C=C(C=S)C(C)C=O, ΔE = 26.9 ± 0.6 kcal/mol
* C=C1[CH-][S+]=C(O)C1C, ΔE = 55.5 ± 2.1 kcal/mol
* C#CCS/C(O)=C\C, ΔE = 54.3 ± 0.6 kcal/mol

From CCC(C)COC/C(N)=C\Cl
* C=C(N)CCl.CCC(C)C=O, ΔE = 2.0 ± 0.8 kcal/mol
* CCC(C)COC/C([NH3+])=[C-]\Cl, ΔE = 57.9 ± 0.8 kcal/mol
* CCC(C)C.N/C(C=O)=C/Cl, ΔE = 2.6 ± 0.8 kcal/mol

From CCC(C)(Cl)OC(=O)NC
* C=C(Cl)CC.CNC(=O)O, ΔE = 15.3 ± 0.7 kcal/mol
* CCC(C)(O)Cl.CN=C=O, ΔE = 19.2 ± 0.7 kcal/mol

From OC[C@]12O[C@H]1CC=C2Br
* C=C/C(Br)=C(\C=O)CO, ΔE = -3.9 ± 0.6 kcal/mol
* OCC1=C(Br)[C@@H]2C[C@@H]2O1, ΔE = 5.3 ± 0.6 kcal/mol
* OCC1=C(Br)C=CC1O, ΔE = -9.6 ± 0.6 kcal/mol
* OCC1=C(Br)C=CCO1, ΔE = -6.6 ± 0.6 kcal/mol
* OCC1(O)C=CC=C1Br, ΔE = -11.2 ± 0.6 kcal/mol